Easiest computed reactions found for C#CCc1ccco1, by partner (gas phase, electronic energies; relative to separate molecules; from a machine-learned potential)

| partner | products | barrier (kcal/mol) | reaction energy (kcal/mol) |
|---|---|---|---|
| methylborane | C=C(BC)Cc1ccco1 | -0.1 ± 0.7 | -51.0 ± 0.7 |
| hydrogen cyanide | N=CC=C=Cc1ccco1 | 33.5 ± 0.7 | -16.4 ± 0.7 |
| vinyl alcohol | C=C(CC=O)Cc1ccco1 | 26.2 ± 0.4 | -46.7 ± 0.4 |
| ozone | C#CC[C@]12OC=C[C@H]1OOO2 | 3.1 ± 0.8 | -47.7 ± 0.9 |
| formonitrile oxide | c1coc(Cc2cnoc2)c1 | 14.8 ± 0.8 | -78.5 ± 0.8 |
| aniline | N[C@@]12C=C[C@@H](C=C1)C(Cc1ccco1)=C2 | 38.5 ± 1.1 | -2.8 ± 1.1 |
| N,N-dimethylvinylamine | C#CC[C@]12C=C[C@H](O1)[C@H](N(C)C)C2 | 29.6 ± 0.9 | -8.6 ± 0.9 |
| hydrogen sulfide | C#CCC1(S)C=CCO1 | 38.7 ± 0.6 | -1.0 ± 0.6 |
| hydrogen chloride | C#CCC1=CC(Cl)CO1 | 31.0 ± 0.7 | -2.3 ± 0.6 |